Lowest calculated barriers found (gas phase, electronic energies; relative to separate molecules; products apart, ions in contact; closed-shell steps only; machine-learned potential)

C/C(S)=C\Cl.CSN(C)CN
- CS/C(C)=C/Cl.CSNCN: barrier 2.98 ± 0.03 eV, reaction energy -0.21 ± 0.03 eV
C=C(N)C=C=C(OC)OC
- C=C(N)CC#COC.C=O: barrier 2.42 ± 0.03 eV, reaction energy 1.09 ± 0.03 eV
- COC(=C=CC(C)=N)OC: barrier 2.87 ± 0.03 eV, reaction energy -0.03 ± 0.03 eV
- C#CC(OC)OC.C=C=N: barrier 3.08 ± 0.03 eV, reaction energy 1.66 ± 0.03 eV
- C#CC(OC)OC.C#CN: barrier 3.63 ± 0.03 eV, reaction energy 2.27 ± 0.03 eV
C/C(C=C(O)O)=N\CN
- C/C(C=C=O)=N\CN.O: barrier 2.01 ± 0.03 eV, reaction energy 0.46 ± 0.03 eV
C=C(O)C1CN1O
- C/C(O)=C\CN=O: barrier 1.17 ± 0.03 eV, reaction energy -0.29 ± 0.02 eV
- C/C(O)=C/CN=O: barrier 2.45 ± 0.02 eV, reaction energy -0.42 ± 0.02 eV
- CC(=O)C1CN1O: barrier 2.56 ± 0.02 eV, reaction energy -0.42 ± 0.02 eV
- C=C(O)C(C)N=O: barrier 2.71 ± 0.09 eV, reaction energy -0.27 ± 0.02 eV
- C=C(O)C1=NC1.O: barrier 3.02 ± 0.02 eV, reaction energy -0.63 ± 0.02 eV
- C=C(O)C1C=N1.O: barrier 3.07 ± 0.02 eV, reaction energy -0.46 ± 0.02 eV
CNCN(C)C(C)=N
- C=C(N)N(C)CNC: barrier 2.74 ± 0.02 eV, reaction energy 0.47 ± 0.02 eV
- CN1CNCC1(C)N: barrier 3.19 ± 0.02 eV, reaction energy -0.07 ± 0.02 eV
- C/N=C(\C)NC.C=N: barrier 4.25 ± 0.02 eV, reaction energy 0.88 ± 0.02 eV
- C.CNCN(C)C#N: barrier 4.59 ± 0.02 eV, reaction energy 0.67 ± 0.02 eV
CC[C@@]1(S)C[C@H](OC)[C@H]1C
- CCC(=S)CC(CC)OC: barrier 2.77 ± 0.03 eV, reaction energy -0.23 ± 0.03 eV
- CCC(=S)[C@H](C)[C@H](C)OC: barrier 2.94 ± 0.03 eV, reaction energy -0.26 ± 0.03 eV
- CC.CO[C@H]1CC(=S)[C@@H]1C: barrier 3.66 ± 0.03 eV, reaction energy 0.80 ± 0.03 eV
C[Si@@H]1P2C[C@@H](F)[C@@]12C
- CC1=CCP1[SiH](C)F: barrier 1.35 ± 0.03 eV, reaction energy -1.94 ± 0.02 eV
- C=P[SiH](C)/C(C)=C/F: barrier 2.01 ± 0.09 eV, reaction energy 0.28 ± 0.02 eV
- CC1=C(F)CP[SiH]1C: barrier 2.09 ± 0.09 eV, reaction energy -0.82 ± 0.02 eV
- C=C1[C@H](F)CP[Si@H]1C: barrier 2.11 ± 0.09 eV, reaction energy -0.50 ± 0.02 eV
CC(C)(C)/[O+]=C/CCC#N
- C=CC#N.C=[O+]C(C)(C)C: barrier 2.44 ± 0.03 eV, reaction energy 0.66 ± 0.03 eV
CCC/N=C(/F)Cl
- C=C.C=NC(F)Cl: barrier 2.67 ± 0.02 eV, reaction energy 1.46 ± 0.02 eV
- C=CC.N=C(F)Cl: barrier 3.46 ± 0.02 eV, reaction energy 0.87 ± 0.02 eV
- CC/C=[NH+]/[C-](F)Cl: barrier 3.50 ± 0.02 eV, reaction energy 1.92 ± 0.02 eV
- CC/C=N/C(F)Cl: barrier 3.74 ± 0.02 eV, reaction energy 0.09 ± 0.02 eV
- C/N=C(/F)Cl.C=C: barrier 3.77 ± 0.09 eV, reaction energy 1.21 ± 0.02 eV
- CC1CN=C1F.Cl: barrier 3.90 ± 0.02 eV, reaction energy 0.86 ± 0.02 eV
- CCCCl.N#CF: barrier 3.99 ± 0.02 eV, reaction energy 1.13 ± 0.02 eV
- FC1(Cl)CCCN1: barrier 4.21 ± 0.02 eV, reaction energy -0.55 ± 0.02 eV
OC=C=C=CO.ON1CC1Cl
- OCC#C[C@@H](O)ON1C[C@H]1Cl: barrier 2.14 ± 0.04 eV, reaction energy -1.02 ± 0.03 eV
- OCC#C[C@@H](O)[C@H]1[C@H](Cl)N1O: barrier 2.65 ± 0.03 eV, reaction energy -1.06 ± 0.03 eV
CS[C@@]1(C)C(=O)C(=O)[C@@H]1N
- CSC(C)(C=N)C(O)=C=O: barrier 1.50 ± 0.03 eV, reaction energy 0.65 ± 0.03 eV
- CS/C(C)=C(/O)C(=O)C=N: barrier 1.53 ± 0.03 eV, reaction energy -0.04 ± 0.03 eV
- C=S.CC1=C(O)C(=O)C1N: barrier 1.86 ± 0.03 eV, reaction energy 1.22 ± 0.03 eV
- C=C(SC)C(N)C(O)=C=O: barrier 2.24 ± 0.03 eV, reaction energy 0.84 ± 0.03 eV
CCC(C)(CO)SN=S
- C=C(CC)CO.S=NS: barrier 2.02 ± 0.09 eV, reaction energy 1.18 ± 0.09 eV
- CCC1(C)COSNS1: barrier 2.08 ± 0.09 eV, reaction energy -0.56 ± 0.09 eV
- CCC(C)(O)CSN=S: barrier 2.93 ± 0.09 eV, reaction energy -0.20 ± 0.09 eV
- C=O.CCC(C)SN=S: barrier 4.12 ± 0.09 eV, reaction energy 0.83 ± 0.09 eV